Calculated reactions, lowest barriers found (gas phase, no zero-point energy; reactants and products apart; closed-shell steps only)

**CC1CCN=C1CN**
- C.NCC1=CCC=N1: barrier 81.3 ± 0.6 kcal/mol; ΔE = 18.6 ± 0.6 kcal/mol  (loss of methane)
- C=C1N=CCC1C.N: barrier 83.3 ± 0.6 kcal/mol; ΔE = 13.4 ± 0.6 kcal/mol  (loss of ammonia)
- C=NC(CN)C(=C)C: barrier 93.4 ± 0.6 kcal/mol; ΔE = 24.5 ± 0.6 kcal/mol
- C=NC(CN)=C(C)C: barrier 96.0 ± 0.6 kcal/mol; ΔE = 22.4 ± 0.6 kcal/mol
- C=N/C(=C/N)C(C)C: barrier 110.9 ± 2.1 kcal/mol; ΔE = 19.6 ± 0.6 kcal/mol
**NOC(P)Br.O=C(F)ON1ON1F**
- O=C(F)NOC(P)Br.ON1ON1F: barrier 35.4 ± 0.9 kcal/mol; ΔE = -8.7 ± 0.9 kcal/mol
- NO[C@H](Br)PO[C@@H](F)ON1ON1F: barrier 52.6 ± 1.0 kcal/mol; ΔE = -14.0 ± 0.9 kcal/mol  (addition)
**CC(=C=O)C(F)=S**
- CC1=C(F)SC1=O: barrier 8.3 ± 0.5 kcal/mol; ΔE = 5.4 ± 0.5 kcal/mol  (ring closure (ring of 4))
- CC(=C=S)C(=O)F: barrier 22.9 ± 0.5 kcal/mol; ΔE = -6.9 ± 0.5 kcal/mol  ([1,3] shift of a group)
- O=C1C/C1=C(/F)S: barrier 64.5 ± 0.6 kcal/mol; ΔE = 44.9 ± 0.5 kcal/mol
- O=CC1=C(F)SC1: barrier 72.3 ± 0.5 kcal/mol; ΔE = 12.9 ± 0.5 kcal/mol
- CSC(F)=C=C=O: barrier 83.3 ± 0.5 kcal/mol; ΔE = 21.9 ± 0.5 kcal/mol  ([1,3] shift of a group)
**CP1CCC1=O.O=C(Cl)/N=C/Cl**
- CP1CC=C1OC(Cl)NC(=O)Cl: barrier 26.8 ± 0.9 kcal/mol; ΔE = -14.8 ± 0.8 kcal/mol  (addition)
- CP1CC=C1OC(O)(Cl)/N=C/Cl: barrier 41.5 ± 0.8 kcal/mol; ΔE = 5.8 ± 0.8 kcal/mol  (addition)
- CP1C(=O)C[C@H]1[C@H](Cl)/N=C(\O)Cl: barrier 43.6 ± 0.8 kcal/mol; ΔE = -15.7 ± 0.8 kcal/mol  (addition)
- CP1C[C@H]([C@@H](Cl)/N=C(\O)Cl)C1=O: barrier 46.8 ± 0.8 kcal/mol; ΔE = -14.5 ± 0.8 kcal/mol  (addition)
- CP1CCC(=O)C(Cl)/N=C(/Cl)O1: barrier 47.9 ± 2.2 kcal/mol; ΔE = -30.4 ± 0.8 kcal/mol
- CP1CC(O/C(Cl)=N\CCl)C1=O: barrier 62.8 ± 0.9 kcal/mol; ΔE = 2.1 ± 0.8 kcal/mol  (addition)
**CCO[C@H](N)[C@@H]1CN1**
- CCO.N=CC1CN1: barrier 55.8 ± 0.6 kcal/mol; ΔE = 16.6 ± 0.6 kcal/mol  (loss of ethanol)
- CCOC(N)/C=N/C: barrier 66.1 ± 0.6 kcal/mol; ΔE = -9.3 ± 0.6 kcal/mol
- C=NCC(N)OCC: barrier 73.9 ± 0.6 kcal/mol; ΔE = -8.0 ± 0.6 kcal/mol
**CN(C)C1NC=C1S**
- CN(C)/C=C(\S)C=N: barrier 10.7 ± 0.6 kcal/mol; ΔE = -21.9 ± 0.6 kcal/mol  (ring opening)
- CN(C)C1=[NH+][CH-]C1S: barrier 59.1 ± 0.6 kcal/mol; ΔE = 34.9 ± 0.6 kcal/mol  ([1,2] hydrogen shift)